Calculated reactions (electronic energies, gas phase; reactants and products apart; machine-learned potential, ±0.7 kcal/mol)

C(=[CH2:3])[OH:4].N=C=NC[CH:1]=[CH2:2] → N=C=NC[CH:1]([CH3:2])[CH2:3]C=[O:4] (addition): broken O4-H5; formed C1-C3, C2-H5; Ea = 27.6 kcal/mol, reaction energy -35.0 kcal/mol

C(=[CH2:3])[OH:4].N=C=NC[CH:1]=[CH2:2] → N=C=NC[CH2:1][CH2:2][CH2:3]C=[O:4] (addition): broken O4-H5; formed C1-H5, C2-C3; Ea = 27.9 kcal/mol, reaction energy -33.2 kcal/mol

C=C[CH2:1]N=[C:2]=N.O[CH:4]=[CH2:3] → C=C/[CH:1]=N/[C:2](=N)[CH2:3][CH2:4]O (addition): broken C1-H5; formed C2-C3, H5-C4; Ea = 30.6 kcal/mol, reaction energy -28.5 kcal/mol

C=CCN=[C:1]=[NH:2].C=C[OH:3] → C=CC/N=[C:1](/[NH2:2])[O:3]C=C (addition): broken O3-H4; formed C1-O3, N2-H4; Ea = 31.7 kcal/mol, reaction energy -17.9 kcal/mol

C=CCN=C=[NH:1].O[CH:3]=[CH2:2] → C=CCN=C=[N:1][CH:3](O)[CH3:2] (addition): broken N1-H4; formed N1-C3, H4-C2; Ea = 45.2 kcal/mol, reaction energy -20.3 kcal/mol

---

C(=[CH2:3])[OH:4].C(=[N:1]CC1CC1)=[NH:2] → C([CH3:3])=[O:4].C([NH:1]CC1CC1)#[N:2] (exchange): broken N2-H5, O4-H6; formed N1-H6, H5-C3; Ea = 23.3 kcal/mol, reaction energy -13.2 kcal/mol

C(=[N:1]CC1CC1)=[NH:2].O[CH:4]=[CH2:3] → O[CH:4]([N:1](C#[N:2])CC1CC1)[CH3:3] (addition): broken N2-H5; formed N1-C4, H5-C3; Ea = 27.8 kcal/mol, reaction energy -27.8 kcal/mol

C=C[OH:3].N=[C:2]=[N:1]CC1CC1 → C=C[O:3][C:2](=N)[NH:1]CC1CC1 (addition): broken O3-H4; formed N1-H4, C2-O3; Ea = 34.6 kcal/mol, reaction energy -21.9 kcal/mol

N=[C:2]=N[CH2:1]C1CC1.O[CH:4]=[CH2:3] → N=[C:2](/N=[CH:1]/C1CC1)[CH:4](O)[CH3:3] (addition): broken C1-H5; formed C2-C4, H5-C3; Ea = 35.1 kcal/mol, reaction energy -28.0 kcal/mol

C(=[CH2:3])[OH:4].N=[C:2]=[N:1]CC1CC1 → N=[CH:2][N:1](CC1CC1)[CH2:3]C=[O:4] (addition): broken O4-H5; formed N1-C3, C2-H5; Ea = 57.6 kcal/mol, reaction energy -23.0 kcal/mol

---

C(=[CH2:3])[OH:4].N=[C:2]=[N:1]CC(N)=O → N=[C:2]([NH:1]CC(N)=O)[CH2:3]C=[O:4] (addition): broken O4-H5; formed N1-H5, C2-C3; Ea = 19.7 kcal/mol, reaction energy -33.4 kcal/mol

C(=[CH2:3])[OH:4].N=C=NC[C:1](N)=[O:2] → N=C=NC[C:1](N)([OH:2])[CH2:3]C=[O:4] (addition): broken O4-H5; formed C1-C3, O2-H5; Ea = 24.1 kcal/mol, reaction energy -8.7 kcal/mol

C(=[CH2:3])[OH:4].NC(=O)CN=[C:1]=[NH:2] → NC(=O)C/N=[C:1](\[NH2:2])[CH2:3]C=[O:4] (addition): broken O4-H5; formed C1-C3, N2-H5; Ea = 25.2 kcal/mol, reaction energy -34.9 kcal/mol

C=C[OH:3].N=C=NC[C:1](N)=[O:2] → C=C[O:3][C:1](N)(CN=C=N)[OH:2] (addition): broken O3-H4; formed C1-O3, O2-H4; Ea = 29.0 kcal/mol, reaction energy 2.8 kcal/mol

C=C[OH:3].N=[C:2]=[N:1]CC(N)=O → C=C[O:3][C:2](=N)[NH:1]CC(N)=O (addition): broken O3-H4; formed N1-H4, C2-O3; Ea = 35.6 kcal/mol, reaction energy -22.7 kcal/mol

NC(=O)CN=C=[NH:1].O[CH:3]=[CH2:2] → NC(=O)CN=C=[N:1][CH2:2][CH2:3]O (addition): broken N1-H4; formed N1-C2, H4-C3; Ea = 62.5 kcal/mol, reaction energy -15.5 kcal/mol

---

C(=[CH2:3])[OH:4].N=[C:2]=[N:1]CCN → N=[C:2]([NH:1]CCN)[CH2:3]C=[O:4] (addition): broken O4-H5; formed N1-H5, C2-C3; Ea = 19.2 kcal/mol, reaction energy -31.4 kcal/mol

C(=[CH2:3])[OH:4].NCCN=[C:1]=[NH:2] → NCC/N=[C:1](\[NH2:2])[CH2:3]C=[O:4] (addition): broken O4-H5; formed C1-C3, N2-H5; Ea = 26.9 kcal/mol, reaction energy -31.0 kcal/mol

N=C=NCC[NH2:1].O[CH:3]=[CH2:2] → N=C=NCC[NH:1][CH2:2][CH2:3]O (addition): broken N1-H4; formed N1-C2, H4-C3; Ea = 67.8 kcal/mol, reaction energy -16.4 kcal/mol

---

CC(C)C[N:1]=C=[NH:2].O[CH:4]=[CH2:3] → CC(C)C[N:1](C#[N:2])[CH:4](O)[CH3:3] (addition): broken N2-H5; formed N1-C4, H5-C3; Ea = 27.9 kcal/mol, reaction energy -27.4 kcal/mol

C=C[OH:3].CC(C)CN=[C:1]=[NH:2] → C=C[O:3]/[C:1](=N\CC(C)C)[NH2:2] (addition): broken O3-H4; formed C1-O3, N2-H4; Ea = 30.1 kcal/mol, reaction energy -17.6 kcal/mol

---

C(=[CH2:3])[OH:4].CC(C)(C)C[N:1]=[C:2]=N → CC(C)(C)C[NH:1][C:2](=N)[CH2:3]C=[O:4] (addition): broken O4-H5; formed N1-H5, C2-C3; Ea = 20.5 kcal/mol, reaction energy -31.2 kcal/mol

C(=[CH2:3])[OH:4].CC(C)(C)CN=[C:1]=[NH:2] → CC(C)(C)C/N=[C:1](\[NH2:2])[CH2:3]C=[O:4] (addition): broken O4-H5; formed C1-C3, N2-H5; Ea = 25.9 kcal/mol, reaction energy -32.1 kcal/mol

CC(C)(C)C[N:1]=C=[NH:2].O[CH:4]=[CH2:3] → CC(C)(C)C[N:1](C#[N:2])[CH:4](O)[CH3:3] (addition): broken N2-H5; formed N1-C4, H5-C3; Ea = 26.9 kcal/mol, reaction energy -26.4 kcal/mol

CC(C)(C)[CH2:1]N=[C:2]=N.O[CH:4]=[CH2:3] → CC(C)(C)/[CH:1]=N/[C:2](=N)[CH2:3][CH2:4]O (addition): broken C1-H5; formed C2-C3, H5-C4; Ea = 37.4 kcal/mol, reaction energy -21.0 kcal/mol

CC(C)(C)[CH2:1]N=C=N.O[CH:3]=[CH2:2] → CC(C)(C)[C@H:1](N=C=N)[C@H:3](O)[CH3:2] (addition): broken C1-H4; formed C1-C3, H4-C2; Ea = 86.4 kcal/mol, reaction energy -22.1 kcal/mol